Computed reactant, transition state and product (electronic energies, gas phase; from a machine-learned potential, ±0.5 kcal/mol)

CC(=O)C[CH+]c1ccccc1 → CC(=O)C1CC12C=C[CH+]C=C2

Reactant (Å):
C 1.091 2.036 0.143
C 0.374 3.195 0.297
C -0.977 3.220 -0.081
C -1.615 2.095 -0.615
C -0.910 0.925 -0.775
C 0.460 0.866 -0.380
C 1.188 -0.308 -0.412
C 0.655 -1.631 -0.714
C -0.281 -2.104 0.482
C -0.012 -3.489 0.977
O -1.139 -1.374 0.885
H 2.131 1.983 0.432
H 0.837 4.081 0.703
H -1.539 4.137 0.034
H -2.653 2.153 -0.907
H -1.385 0.060 -1.210
H 2.220 -0.251 -0.085
H -0.023 -1.623 -1.569
H 1.442 -2.359 -0.877
H 0.995 -3.529 1.394
H -0.744 -3.758 1.733
H -0.046 -4.190 0.144

Transition state (Å), 37.0 kcal/mol above it:
C 0.902 1.697 0.092
C 0.332 2.958 0.005
C -1.001 3.098 -0.375
C -1.770 1.978 -0.671
C -1.218 0.709 -0.572
C 0.107 0.572 -0.150
C 0.759 -0.790 0.015
C 0.966 -1.253 -1.292
C -0.233 -1.796 0.948
C 0.367 -3.138 1.205
O -1.244 -1.337 1.330
H 1.938 1.584 0.381
H 0.930 3.830 0.229
H -1.434 4.084 -0.458
H -2.799 2.090 -0.981
H -1.817 -0.159 -0.815
H 1.670 -0.774 0.613
H 0.174 -1.146 -2.023
H 1.899 -1.696 -1.624
H 1.390 -3.027 1.557
H -0.235 -3.679 1.928
H 0.388 -3.674 0.254

Product (Å), at 9.4 kcal/mol:
C 1.179 1.355 -0.388
C 0.798 2.651 -0.141
C -0.566 2.959 -0.061
C -1.551 1.984 -0.233
C -1.187 0.678 -0.473
C 0.192 0.343 -0.555
C 0.688 -1.153 -0.182
C 0.580 -0.846 -1.576
C -0.357 -2.059 0.460
C 0.043 -2.703 1.747
O -1.413 -2.228 -0.097
H 2.225 1.090 -0.464
H 1.540 3.426 -0.012
H -0.863 3.980 0.134
H -2.595 2.254 -0.176
H -1.926 -0.098 -0.605
H 1.659 -1.108 0.290
H -0.292 -1.214 -2.098
H 1.455 -0.612 -2.161
H 0.267 -1.936 2.489
H -0.757 -3.345 2.100
H 0.952 -3.287 1.601

Changing bonds at start, saddle and product (Å; atoms numbered as listed): C8-C9 1.59, 2.60, 2.55; C6-C8 2.53, 2.32, 1.61; C7-C9 2.49, 1.69, 1.52


C/C=C(\C(C)=O)N(C)OC → C=C/C(=C(/C)O)N(C)OC ([1,5] hydrogen shift)

Reactant (Å):
C 2.055 2.029 1.209
C 1.519 0.665 0.909
C 0.379 0.368 0.262
C -0.549 1.434 -0.236
C -1.257 1.212 -1.549
O -0.701 2.463 0.389
N 0.013 -0.947 -0.116
C 0.822 -2.015 0.445
O -1.335 -1.125 0.373
C -2.047 -1.958 -0.524
H 1.604 2.800 0.594
H 1.853 2.289 2.250
H 3.136 2.041 1.075
H 2.145 -0.158 1.226
H -2.217 0.737 -1.352
H -0.687 0.567 -2.213
H -1.438 2.181 -2.006
H 1.818 -1.962 0.013
H 0.379 -2.964 0.161
H 0.883 -1.959 1.536
H -3.065 -1.989 -0.146
H -2.031 -1.551 -1.534
H -1.642 -2.971 -0.537

Transition state (Å), 35.0 kcal/mol above it:
C 1.828 1.935 1.501
C 1.536 0.651 0.997
C 0.372 0.360 0.281
C -0.290 1.446 -0.333
C -1.239 1.234 -1.467
O -0.017 2.655 -0.014
N 0.029 -0.944 -0.186
C 0.951 -1.988 0.223
O -1.244 -1.254 0.448
C -2.019 -2.019 -0.453
H 1.062 2.601 0.557
H 1.100 2.383 2.172
H 2.853 2.128 1.785
H 2.321 -0.097 1.002
H -2.223 0.992 -1.065
H -0.921 0.401 -2.090
H -1.313 2.152 -2.043
H 1.899 -1.836 -0.290
H 0.546 -2.946 -0.093
H 1.110 -2.007 1.305
H -2.961 -2.204 0.057
H -2.196 -1.477 -1.382
H -1.547 -2.977 -0.683

Product (Å), at 9.6 kcal/mol:
C 0.581 1.626 2.144
C 0.910 0.625 1.317
C 0.265 0.297 0.042
C -0.196 1.211 -0.840
C -0.856 0.907 -2.138
O -0.051 2.550 -0.659
N 0.177 -1.086 -0.331
C 1.463 -1.673 -0.674
O -0.255 -1.829 0.829
C -1.667 -1.806 0.856
H 0.481 2.695 0.132
H -0.268 2.273 1.957
H 1.128 1.786 3.060
H 1.714 -0.036 1.617
H -1.759 1.510 -2.231
H -1.101 -0.147 -2.205
H -0.197 1.177 -2.964
H 1.858 -1.129 -1.529
H 1.306 -2.713 -0.944
H 2.184 -1.626 0.149
H -1.958 -2.350 1.751
H -2.041 -0.781 0.918
H -2.080 -2.289 -0.029

Bond lengths, start to saddle to product (Å; atoms in order): C1-H11 1.08, 1.39, 2.28; O6-H11 2.34, 1.22, 0.96


NN/C([SiH3])=C/Br → N/N=C(\[SiH3])CBr ([1,3] hydrogen shift)

Reactant (Å):
N 1.118 1.039 1.057
N 1.211 0.197 -0.083
C -0.062 -0.225 -0.515
Si -1.202 -0.722 0.900
C -0.320 -0.290 -1.827
Br -1.912 -0.979 -2.562
H 0.990 2.009 0.791
H 1.971 0.953 1.590
H 1.773 0.590 -0.830
H -2.166 -1.721 0.410
H -1.941 0.446 1.408
H -0.381 -1.315 1.967
H 0.381 0.024 -2.588

Transition state (Å), 50.6 kcal/mol above it:
N 1.526 0.698 1.061
N 1.198 -0.020 -0.097
C -0.097 -0.237 -0.336
Si -1.404 -0.435 0.996
C -0.129 -0.219 -1.767
Br -1.322 -1.394 -2.703
H 1.201 1.655 1.011
H 2.527 0.684 1.179
H 1.339 -0.071 -1.383
H -2.501 -1.238 0.435
H -1.907 0.903 1.363
H -0.817 -1.087 2.177
H -0.154 0.766 -2.214

Product (Å), at -12.0 kcal/mol:
N 1.629 0.364 1.347
N 1.385 0.124 0.020
C 0.163 -0.022 -0.359
Si -1.361 0.065 0.749
C -0.006 -0.346 -1.807
Br -0.818 -2.122 -1.997
H 0.923 0.917 1.823
H 2.545 0.765 1.453
H 0.952 -0.385 -2.312
H -2.547 0.236 -0.106
H -1.235 1.236 1.646
H -1.477 -1.146 1.579
H -0.695 0.320 -2.314

Changing bonds at start, saddle and product (Å; atoms numbered as listed): N2-H9 1.01, 1.29, 2.43; C5-H9 2.48, 1.52, 1.08